Loss of hydrogen fluoride: 9 computed examples (electronic energies, gas phase; products apart; closed-shell steps only; machine-learned potential, ±0.6 kcal/mol)

barrier, reaction energy in kcal/mol
- Cn1[nH]n(F)[nH]s1 → CN1NN=NS1.F: 12, -46
- C[C@@](N)(C#N)[C@@](C)(N)F → CC(=N)C(C)(N)C#N.F: 42, +18
- F[C@H]1CC=C(P)[C@@H](Cl)N1 → F.PC1=CCC=NC1Cl: 46, +15
- CC[C@]1(F)SN[C@H](C)N=C1F → C/C=C1\SNC(C)N=C1F.F: 54, +7
- O/C(F)=C\F → F.O=C=CF: 56, +18
- C[C@H]1O[C@]12CC[C@H](F)C2 → C[C@H]1O[C@@]12C=CCC2.F: 58, +14
- C/C(O)=C(/CF)CCl → C=C(O)C(=C)CCl.F: 64, +12
- CC[C@](F)(Cl)[C@@H](C)F → CC/C(Cl)=C(\C)F.F: 70, +17
- CC/C(CF)=C(\C)F → C=C=C(CC)CF.F: 71, +27